Calculated barriers (gas phase, no zero-point energy; ±0.5 kcal/mol)

CC(=O)[C:3]1([O:2]C#[C:1]C)C=[CH:4]C1 → CC(=O)[C:3]1=C[CH:4]([C:1](C)=C=[O:2])C1 ([3,3] sigmatropic shift): broken O2–C3; formed C1–C4; activation energy 20 kcal/mol

CC([C:3]1([O:2]C#[C:1]C)C=CC1)=[O:4] → C/C(=[C:3]1\C=CC1)[O:4][C:1](C)=C=[O:2] ([3,3] sigmatropic shift): broken O2–C3; formed C1–O4; activation energy 32 kcal/mol

CC#CO[C:1]1(C(C)=O)C=C[CH2:2]1 → CC#CO/[C:1](=C/C=[CH2:2])C(C)=O (ring opening): broken C1–C2; activation energy 33 kcal/mol

CC(=O)[C:3]1([O:2]C#[C:1]C)C=C[CH2:4]1 → CC(=O)[C:3]1=[CH:4]C=C1.C[CH:1]=C=[O:2] (fragmentation): broken O2–C3, C4–H5; formed C1–H5; activation energy 47 kcal/mol

CC#COC1([C:1](C)=[O:2])[CH:3]=C[CH2:4]1 → CC#CO[C@@]12[C@:1](C)([OH:2])[C@@H:3]1C=[CH:4]2 (rearrangement): broken C4–H5; formed C1–C3, O2–H5; activation energy 63 kcal/mol